Calculated relative energies of isomers, kcal/mol (gas phase, no zero-point energy; best shapes found; from a machine-learned potential, ±0.6 kcal/mol)

| isomer | energy |
|---|---|
| CS[C@H]1C(N)=NC[C@@H]1C | 0.0 |
| CSC1=C(N)NCC1C | 8.6 |
| C[C@H]1C[NH+]=C(N)[C@]1(C)[S-] | 11.4 |
| CSC(C(=N)N)=C(C)C | 11.5 |
| CSC1=C([NH-])[NH2+]CC1C | 44.1 |
| CSC1=C([NH3+])[N-]CC1C | 54.2 |